Easiest reactions found, calculated (gas phase, no zero-point energy; reactants and products apart; closed-shell steps only; machine-learned potential)

C#CN=C=C=S.NC1CP1F

| product | barrier (kcal/mol) | reaction energy (kcal/mol) | kind |
|---|---|---|---|
| [NH2+]=CCP(F)C=C=NC#C[S-] | 10.5 ± 2.2 | -42.5 ± 2.2 |  |

C[C@@H]1N[C@@H](N)C(C)(C)O1

| product | barrier (kcal/mol) | reaction energy (kcal/mol) | kind |
|---|---|---|---|
| CC(N)OC(C)(C)C=N | 56.3 ± 0.6 | 11.9 ± 0.6 |  |
| CC1N=CC(C)(C)O1.N | 58.7 ± 0.6 | 8.7 ± 0.6 | loss of ammonia |
| C=CNC(N)C(C)(C)O | 59.0 ± 0.6 | 11.3 ± 0.6 |  |
| C/C=N/C(N)C(C)(C)O | 59.1 ± 0.7 | 6.2 ± 0.6 |  |
| C/C=N\C(N)C(C)(C)O | 60.8 ± 0.7 | 7.6 ± 0.6 |  |
| CC(C)=C(N)NC(C)O | 83.5 ± 0.7 | 5.6 ± 0.6 |  |

CON1C2=C([C@@H]2C)[C@@H]1N

| product | barrier (kcal/mol) | reaction energy (kcal/mol) | kind |
|---|---|---|---|
| C/C=C1\[C]N(OC)C1N | 3.4 ± 0.6 | -44.5 ± 0.7 | ring opening |

CCC1(F)OCN1C

| product | barrier (kcal/mol) | reaction energy (kcal/mol) | kind |
|---|---|---|---|
| C=NC.CCC(=O)F | 37.7 ± 0.6 | -4.9 ± 0.6 | retro-[2+2] cycloaddition |
| C=O.CC/C(F)=N/C | 44.4 ± 0.6 | 8.7 ± 0.6 | retro-[2+2] cycloaddition |
| C=O.CC/C(F)=N\C | 49.4 ± 0.6 | 11.3 ± 0.6 | retro-[2+2] cycloaddition |
| CCC(=O)N(C)CF | 68.5 ± 0.6 | -26.2 ± 0.6 |  |

C#CC(=O)F.O/C=C(\O)CCl

| product | barrier (kcal/mol) | reaction energy (kcal/mol) | kind |
|---|---|---|---|
| O=C(F)/C=C/C(O)C(=O)CCl | 23.6 ± 0.8 | -50.5 ± 0.8 | addition |

CC1=C(N=C=O)CC1

| product | barrier (kcal/mol) | reaction energy (kcal/mol) | kind |
|---|---|---|---|
| C=C(C)C(=C)N=C=O | 37.9 ± 0.6 | -5.8 ± 0.6 | ring opening |
| C=C1CC/C1=N/C=O | 50.2 ± 0.6 | 17.9 ± 0.6 | [1,5] hydrogen shift |
| CC12CCC1=NC2=O | 55.7 ± 0.6 | 42.3 ± 0.6 | ring closure (ring of 4) |
| C[C@@]12C[C@@H]1/C2=N\C=O | 73.7 ± 0.6 | 37.0 ± 0.6 |  |
| CC1=C=NC(=O)CC1 | 77.6 ± 0.6 | 27.1 ± 0.6 | [1,3] shift of a group |
| C=C1CCC12N=C2O | 81.3 ± 0.6 | 46.5 ± 0.6 |  |
| CC1=CCC12N=C2O | 92.9 ± 0.6 | 46.2 ± 0.6 |  |

C=C(S)C(Br)=C=O

| product | barrier (kcal/mol) | reaction energy (kcal/mol) | kind |
|---|---|---|---|
| O=C1CC(S)=C1Br | 20.1 ± 0.5 | -8.6 ± 0.5 | ring closure (ring of 4) |
| C=C=C(Br)C(=O)S | 35.8 ± 0.5 | 1.7 ± 0.5 | [1,3] shift of a group |
| C=C1SC1(Br)C=O | 37.9 ± 2.1 | 5.0 ± 0.5 |  |
| C=C1SC(=O)C1Br | 45.9 ± 0.5 | -17.6 ± 0.5 |  |
| CC(=S)C(Br)=C=O | 49.5 ± 0.5 | -9.3 ± 0.5 | [1,3] hydrogen shift |

C/C(CNO)=C(\N[SiH3])C(=N)O

| product | barrier (kcal/mol) | reaction energy (kcal/mol) | kind |
|---|---|---|---|
| CC(CNO)/C(=[NH+]/[SiH3])C(=N)[O-] | 43.5 ± 0.8 | 25.6 ± 0.8 | [1,4] hydrogen shift |
| C/C(C=N)=C(\N[SiH3])C(=N)O.O | 61.6 ± 0.8 | -27.3 ± 0.8 | loss of water |
| CC(CNO)[C-]([NH+]=[SiH2])C(=N)O | 62.8 ± 0.8 | 31.1 ± 0.8 | [1,4] hydrogen shift |
| CC(CNO)C1=C(O)N[SiH2]N1 | 63.8 ± 0.8 | -22.8 ± 0.8 |  |
| C/C(=C/NO)C(=C=N)N[SiH3].O | 71.7 ± 0.8 | 36.1 ± 0.8 | loss of water |
| C=C(CNO)C(=N)C(=N)O.[SiH4] | 76.7 ± 0.8 | 41.3 ± 0.8 |  |